Loss of hydrogen: 10 computed examples (gas phase, electronic energies; products apart; closed-shell steps only; ±0.5 kcal/mol)

reaction energy in kcal/mol
OCSC([SiH3])Cl | ClC1[SiH2]OCS1.[H][H] | -12
C/C(N)=C(\S)Br | C=C(N)C(=S)Br.[H][H] | +33
C/C=C(O)/C(Cl)=N/C | C=CC(=O)/C(Cl)=N/C.[H][H] | +35
CC(=O)CBO | O=C1CB(O)C1.[H][H] | +39
CCC(C)(C)/N=C/S | CCC(C)(C)N=C=S.[H][H] | +11
C/N=C/C(N)O | C/N=C/C(N)=O.[H][H] | +9
BC(C)(C)C(C)O | BC(C)(C)C(C)=O.[H][H] | +20
C[C@@H]1CC[C@@H](O)S1 | CC1CCC(=O)S1.[H][H] | +14
C/C=C(\C)C(CCl)=C(C)C | CC1=CC(C)C(C)=C1CCl.[H][H] | +12
O=C(CO)CCBr | O=CC(=O)CCBr.[H][H] | +31